Calculated reactions, lowest barriers found (electronic energies, gas phase; reactants and products apart; closed-shell steps only)

Start: CC(C)/C=C/CC=O
- CC(C)=C[C@H]1C[C@H]1O: activation energy 53 ± 1 kcal/mol, energy change 16 ± 1 kcal/mol
- C=CC(C=O)C(C)C: activation energy 56 ± 1 kcal/mol, energy change 1 ± 1 kcal/mol  ([1,3] shift of a group)
- CC(C)C1C=CCO1: activation energy 65 ± 1 kcal/mol, energy change 0 ± 1 kcal/mol
- CC(C)/C=C/C=C/O: activation energy 67 ± 1 kcal/mol, energy change 3 ± 1 kcal/mol  ([1,3] hydrogen shift)
- CC(C)=C[C@H]1C[C@@H]1O: activation energy 72 ± 1 kcal/mol, energy change 16 ± 1 kcal/mol
- C#CC(C)C.C=CO: activation energy 73 ± 1 kcal/mol, energy change 44 ± 1 kcal/mol
- CC(C)/C=C/C=C\O: activation energy 74 ± 1 kcal/mol, energy change 4 ± 1 kcal/mol  ([1,3] hydrogen shift)
- CC(C)/C=C1\CC1O: activation energy 81 ± 1 kcal/mol, energy change 29 ± 1 kcal/mol
- C[C@H]1C[C@@H]1CCC=O: activation energy 86 ± 2 kcal/mol, energy change 6 ± 1 kcal/mol
- C=C=CC(C)C.C=O: activation energy 90 ± 1 kcal/mol, energy change 42 ± 1 kcal/mol  (loss of formaldehyde)

Start: O=CC(/C=C/B(O)O)C(F)F
- O=CC(/C=C\C(F)F)B(O)O: activation energy 52 ± 1 kcal/mol, energy change -3 ± 1 kcal/mol  ([1,3] shift of a group)
- F.O=CC(/C=C/B(O)O)=C/F: activation energy 61 ± 1 kcal/mol, energy change 12 ± 1 kcal/mol  (loss of hydrogen fluoride)
- OB(O)C1C=C(C(F)F)CO1: activation energy 67 ± 2 kcal/mol, energy change -2 ± 1 kcal/mol
- O=C[C@H](C[C@H]1OB1O)C(F)F: activation energy 79 ± 1 kcal/mol, energy change 29 ± 1 kcal/mol
- O=C/C(=C/CB(O)O)C(F)F: activation energy 81 ± 1 kcal/mol, energy change -6 ± 1 kcal/mol  ([1,3] hydrogen shift)
- O=C[C@H](F)[C@H](F)/C=C/B(O)O: activation energy 94 ± 1 kcal/mol, energy change 8 ± 1 kcal/mol

Start: COCOCB(O)O.N
- COCO.[NH3+]CB([O-])O: activation energy 42 ± 1 kcal/mol, energy change 35 ± 1 kcal/mol

Start: COCOCOC(C)=O.NO
- CC(=O)NO.COCOCO: activation energy 40 ± 1 kcal/mol, energy change -2 ± 1 kcal/mol
- COCOCOC(C)(O)ON: activation energy 45 ± 1 kcal/mol, energy change -1 ± 1 kcal/mol  (addition)
- CC(=O)OC[NH2+][O-].COCO: activation energy 65 ± 1 kcal/mol, energy change 17 ± 1 kcal/mol
- CC(=O)OCON.COCO: activation energy 68 ± 1 kcal/mol, energy change -2 ± 1 kcal/mol
- COCOCOC(C)ONO: activation energy 80 ± 2 kcal/mol, energy change 35 ± 1 kcal/mol  (addition)
- C.COCOCOC(=O)NO: activation energy 82 ± 1 kcal/mol, energy change -2 ± 1 kcal/mol
- C.COCOCOC(=O)ON: activation energy 86 ± 1 kcal/mol, energy change -4 ± 1 kcal/mol

Start: COCOCC=O.O=COO
- COCO/C=C\OC(O)OO: activation energy 39 ± 1 kcal/mol, energy change 7 ± 1 kcal/mol  (addition)
- COCOC(O)C=O.O=CO: activation energy 55 ± 2 kcal/mol, energy change -67 ± 1 kcal/mol

Start: O=C/C=C\C(C=O)C(F)(F)F
- O=C/C(=C\C=C/O)C(F)(F)F: activation energy 24 ± 1 kcal/mol, energy change 1 ± 1 kcal/mol  ([1,5] hydrogen shift)
- FC(F)(F)[C@H]1[C@H]2OC=C[C@@H]1O2: activation energy 40 ± 1 kcal/mol, energy change 17 ± 1 kcal/mol
- O=CO/C=C\C=C/C(F)(F)F: activation energy 40 ± 1 kcal/mol, energy change -4 ± 1 kcal/mol  ([1,5] shift of a group)
- O=C=C[C@H]1[C@@H](O)[C@@H]1C(F)(F)F: activation energy 51 ± 1 kcal/mol, energy change 14 ± 1 kcal/mol
- O=C1OC=CCC1C(F)(F)F: activation energy 55 ± 1 kcal/mol, energy change -22 ± 1 kcal/mol
- O=C1OCC=CC1C(F)(F)F: activation energy 56 ± 1 kcal/mol, energy change -20 ± 1 kcal/mol
- C=O.O=C=C/C=C/C(F)(F)F: activation energy 58 ± 1 kcal/mol, energy change 24 ± 1 kcal/mol  (loss of formaldehyde)

Start: COCOCN.NO
- CNO.NCOCO: activation energy 88 ± 1 kcal/mol, energy change -6 ± 1 kcal/mol

Start: COCOCF.NO
- CO.NOCOCF: activation energy 68 ± 1 kcal/mol, energy change 0 ± 1 kcal/mol
- CON.OCOCF: activation energy 77 ± 1 kcal/mol, energy change -1 ± 1 kcal/mol

Start: CC(S)NS.CN(C=N)CS
- C[C@H](S)NS[C@@H](N)N(C)CS: activation energy 24 ± 1 kcal/mol, energy change -7 ± 1 kcal/mol  (addition)

Start: COCOCN.[SiH4]
- CN.COCO[SiH3]: activation energy 53 ± 1 kcal/mol, energy change -31 ± 1 kcal/mol
- COCN.CO[SiH3]: activation energy 63 ± 1 kcal/mol, energy change -29 ± 1 kcal/mol
- COC.NCO[SiH3]: activation energy 64 ± 1 kcal/mol, energy change -30 ± 1 kcal/mol
- C.NCOCO[SiH3]: activation energy 69 ± 1 kcal/mol, energy change -39 ± 1 kcal/mol

Start: CC(C)S
- C=CC.S: activation energy 70 ± 1 kcal/mol, energy change 22 ± 1 kcal/mol  (loss of hydrogen sulfide)
- CC(C)=S.[H][H]: activation energy 81 ± 1 kcal/mol, energy change 31 ± 1 kcal/mol  (loss of hydrogen)

Start: COCOCC(N)=O.CS
- COCOCC(=O)SC.N: activation energy 39 ± 1 kcal/mol, energy change 1 ± 1 kcal/mol
- CO.CSCOCC(N)=O: activation energy 54 ± 1 kcal/mol, energy change -1 ± 1 kcal/mol
- CNC(=O)COCOC.S: activation energy 84 ± 1 kcal/mol, energy change 2 ± 1 kcal/mol